Substitution at carbon: 12 computed examples (electronic energies, gas phase; relative to separate molecules; closed-shell steps only; ±0.7 kcal/mol)

barrier in kcal/mol
- CC(Br)CF.NN → CC(CF)[NH2+]N.[Br-]: 47.4
- CP(C)CCBr.NN → CP(C)CC[NH2+]N.[Br-]: 45.1
- CC(Br)CC(=O)O.NO → CC(CC(=O)O)[NH2+]O.[Br-]: 53.0
- C=[N+](C)[O-].CC(=O)NCCBr → C=[N+](C)OCCNC(C)=O.[Br-]: 21.8
- CC(C)(C)CCBr.NN → CC(C)(C)CC[NH2+]N.[Br-]: 45.5
- NO.O=CCCBr → O=CCC[NH2+]O.[Br-]: 52.0
- CS.C[Si](C)(C)CCBr → C[SH+]CC[Si](C)(C)C.[Br-]: 36.2
- CC(Br)C(C)(C)C.NO → CC([NH2+]O)C(C)(C)C.[Br-]: 46.2
- CC(Br)OC(F)(F)F.NN → CC([NH2+]N)OC(F)(F)F.[Br-]: 45.1
- N#CCCCBr.NN → N#CCCC[NH2+]N.[Br-]: 25.2
- C=[N+](C)[O-].SCCBr → C=[N+](C)OCCS.[Br-]: 26.7
- C=CN(C)C.CN(C)CCBr → CN(C)CCCC=[N+](C)C.[Br-]: 36.7